Loss of hydrogen chloride, calculated reaction energy and barrier (electronic energies, gas phase; products apart; closed-shell steps only; ±0.02 eV)

(reaction energy, barrier; eV)
ClC1OCC=C1Br | Brc1ccoc1.Cl | 0.08 | 1.47
C[C@@H](N(O)CCl)[Si@@H](C)S | C=NO[Si](C)(S)CC.Cl | -1.16 | 3.18
CC/C(Cl)=C(/O)C#N | CCC(=C=O)C#N.Cl | 0.47 | 3.35
CCC(C)(Cl)B1CN1 | C=C(CC)B1CN1.Cl | 0.75 | 2.26
CNC1(Cl)NOCO1 | C/N=C1\NOCO1.Cl | 0.47 | 0.96